Isomers by computed energy, kJ/mol (gas phase, electronic energies; best shapes found; machine-learned potential, ±1 kJ/mol)

CC(=O)C1=CC1 < C=C(O)C1=CC1 < C=CC1=C(O)C1 < CC(O)=C1C=C1
0, 36, 44, 85